Retro-[2+2] cycloaddition, calculated (gas phase, no zero-point energy; products apart; closed-shell steps only; from a machine-learned potential)

(barrier, reaction energy; kJ/mol)
NCSC1(Br)OC(=O)O1>>NCSC(=O)Br.O=C=O  99 ± 3  -141 ± 3
CNC1(C)CPN1C>>C=C(C)NC.CN=P  167 ± 2  118 ± 2
C=C(C)C(=C)C1(NC)CC=N1>>C#N.C=C(C)C(=C)C(=C)NC  181 ± 9  -10 ± 3
CP1ONC1O>>CP=O.N=CO  207 ± 9  -161 ± 2
CCC1(CC)CC(C)N1C>>C=CC.CCC(CC)=NC  287 ± 9  61 ± 3
CNC[C@@]1(C)[C@H](C)CN1C>>C/N=C(/C)CNC.C=CC  296 ± 9  66 ± 3